Easiest reactions found, calculated (electronic energies, gas phase; reactants and products apart; ±0.5 kcal/mol)

Start: CONC(=O)Br.S=CNS
→ CONC([O-])=[SH](Br)=[NH+]C=S: activation energy 28 kcal/mol, energy change 13 kcal/mol
→ CON(C(=O)Br)C(S)NS: activation energy 33 kcal/mol, energy change -6 kcal/mol  (addition)
→ CO/N=C(\O)Br.S=CNS: activation energy 34 kcal/mol, energy change 10 kcal/mol  (hydrogen shift, carried by another molecule)
→ CONC(O)(Br)N(S)C=S: activation energy 43 kcal/mol, energy change 5 kcal/mol  (addition)

* * *

Start: C=C(OCO)C(O)O
→ C=O.CC(=O)C(O)O: activation energy 34 kcal/mol, energy change 3 kcal/mol  (loss of formaldehyde)
→ C=C(C=O)OCO.O: activation energy 48 kcal/mol, energy change 9 kcal/mol  (loss of water)
→ C=C(O)C(O)O.C=O: activation energy 49 kcal/mol, energy change 15 kcal/mol  (loss of formaldehyde)
→ CC(O)(C=O)OCO: activation energy 56 kcal/mol, energy change -9 kcal/mol
→ C[C@]1(OCO)O[C@@H]1O: activation energy 56 kcal/mol, energy change 7 kcal/mol
→ OC(O)C1COCO1: activation energy 78 kcal/mol, energy change -7 kcal/mol

* * *

Start: O=C1CC(=S)S1.OCCCNF
→ O=C(S)CC(=S)OCCCNF: activation energy 34 kcal/mol, energy change -19 kcal/mol